Computed reactant, transition state and product (gas phase, no zero-point energy; ±0.6 kcal/mol)

CCPC(C)(CN)C(C)=O → CC=O.CCP/C(C)=C/N (loss of acetaldehyde)

Reactant (Å):
C -1.9 1.9 -0.7
C -2.1 0.5 -1.2
P -0.7 -0.6 -1.6
C 0.4 -0.5 -0.0
C 1.3 0.7 -0.0
C 1.2 -1.8 0.0
N 2.0 -1.9 -1.2
C -0.5 -0.5 1.2
C -0.1 0.3 2.4
O -1.5 -1.3 1.2
H -1.1 2.4 -1.4
H -1.4 1.9 0.3
H -2.8 2.5 -0.7
H -2.8 -0.0 -0.6
H -2.6 0.6 -2.2
H 0.1 0.3 -2.3
H 2.0 0.7 0.8
H 0.8 1.7 -0.0
H 2.0 0.7 -0.9
H 1.8 -1.8 1.0
H 0.5 -2.6 0.1
H 2.9 -1.5 -1.0
H 2.2 -2.9 -1.4
H -0.9 0.1 3.2
H -0.1 1.3 2.2
H 0.8 -0.0 2.8

Transition state (Å), 63.4 kcal/mol above it:
C -1.7 2.1 -0.7
C -2.2 0.7 -1.1
P -0.9 -0.5 -1.6
C 0.4 -0.5 -0.3
C 1.4 0.6 -0.3
C 1.1 -1.8 -0.2
N 2.3 -2.1 -0.4
C -0.3 -0.9 1.1
C -0.1 0.1 2.2
O -1.5 -1.4 1.0
H -1.1 2.6 -1.5
H -1.2 2.1 0.2
H -2.6 2.7 -0.6
H -2.7 0.2 -0.4
H -2.8 0.8 -2.0
H -0.1 0.3 -2.5
H 2.1 0.5 0.5
H 0.9 1.6 -0.2
H 2.0 0.7 -1.2
H 0.5 -1.8 1.4
H 0.4 -2.7 -0.3
H 3.0 -1.3 -0.5
H 2.7 -3.0 -0.3
H -0.5 -0.3 3.1
H -0.6 1.0 2.0
H 1.0 0.4 2.4

Product (Å), at 13.4 kcal/mol:
C -1.4 2.0 -0.6
C -1.9 0.7 -1.2
P -0.7 -0.3 -2.2
C 0.8 -0.3 -1.1
C 1.7 0.9 -0.9
C 1.1 -1.5 -0.6
N 2.1 -1.7 0.3
C -1.0 -1.6 2.0
C -0.5 -0.2 2.4
O -2.0 -1.7 1.4
H -1.1 2.7 -1.4
H -0.6 1.9 0.1
H -2.3 2.5 -0.1
H -2.2 0.0 -0.4
H -2.7 0.8 -1.9
H -0.3 0.8 -3.0
H 1.7 1.2 0.2
H 1.4 1.7 -1.5
H 2.8 0.6 -1.1
H -0.3 -2.4 2.2
H 0.5 -2.4 -0.8
H 2.9 -1.1 0.3
H 2.5 -2.7 0.3
H -0.3 -0.2 3.5
H -1.2 0.6 2.1
H 0.5 -0.0 1.9

Changing bonds at start, saddle and product (Å; atoms numbered as listed): C4–C8 1.52, 1.60, 3.78; C6–H20 1.10, 1.74, 3.23; C8–H20 2.65, 1.24, 1.10


[N-]=[N+]=N/C=C/CN → NCC1C=NN=N1 (ring closure (ring of 5))

Reactant (Å):
C -0.1 0.2 -0.2
C 0.2 0.9 0.9
N 1.1 2.0 1.0
N 1.7 2.3 0.0
N 2.3 2.6 -0.9
C -1.1 -0.9 -0.2
N -0.5 -2.2 -0.4
H 0.4 0.4 -1.1
H -0.4 0.8 1.8
H -1.9 -0.7 -1.0
H -1.6 -0.9 0.8
H 0.2 -2.4 0.2
H -0.1 -2.3 -1.4

Transition state (Å), 32.4 kcal/mol above it:
C 0.2 0.2 -0.1
C 0.4 0.7 1.1
N 1.1 1.9 1.4
N 1.6 2.3 0.3
N 1.2 2.1 -0.8
C -1.0 -0.6 -0.5
N -0.7 -2.0 -0.6
H 1.1 0.1 -0.8
H -0.1 0.3 2.0
H -1.4 -0.3 -1.4
H -1.7 -0.5 0.3
H -0.2 -2.4 0.2
H -0.1 -2.2 -1.4

Product (Å), at -6.6 kcal/mol:
C 0.6 0.3 -0.3
C 0.8 0.3 1.2
N 0.9 1.5 1.6
N 0.8 2.4 0.4
N 0.6 1.7 -0.6
C -0.8 -0.3 -0.7
N -1.0 -1.7 -0.5
H 1.4 -0.2 -0.8
H 0.8 -0.5 1.9
H -0.9 -0.0 -1.8
H -1.6 0.3 -0.2
H -0.9 -1.9 0.5
H -0.3 -2.2 -1.0

Bond lengths, start to saddle to product (Å; atoms in order): C1–N5 3.48, 2.24, 1.46


CO/C(=N/SC)C(C)C → C=S.COC(=N)C(C)C

Reactant (Å):
C 1.9 -1.6 0.7
O 0.5 -1.4 0.7
C 0.1 -0.2 0.2
N 1.0 0.6 -0.1
S 0.4 2.1 -0.7
C 2.0 3.0 -0.7
C -1.4 -0.1 0.1
C -2.1 -0.9 1.2
C -1.8 -0.6 -1.3
H 2.4 -0.9 1.4
H 2.4 -1.6 -0.3
H 2.1 -2.6 1.1
H 1.8 3.9 -1.1
H 2.4 3.1 0.3
H 2.7 2.4 -1.3
H -1.6 0.9 0.3
H -1.8 -0.7 2.2
H -3.2 -0.7 1.2
H -2.0 -2.0 1.1
H -2.9 -0.4 -1.4
H -1.4 0.0 -2.0
H -1.6 -1.6 -1.5

Transition state (Å), 58.7 kcal/mol above it:
C 2.1 -1.3 0.3
O 0.7 -1.3 0.4
C 0.1 -0.2 0.1
N 0.7 0.9 -0.2
S 0.3 2.6 -0.5
C 2.0 3.0 -0.5
C -1.4 -0.2 0.1
C -2.0 -1.0 1.3
C -1.9 -0.7 -1.2
H 2.5 -0.6 1.0
H 2.4 -1.1 -0.7
H 2.4 -2.3 0.6
H 2.4 3.3 -1.4
H 2.3 3.6 0.4
H 1.8 1.3 -0.2
H -1.8 0.8 0.2
H -1.6 -0.6 2.3
H -3.0 -0.9 1.3
H -1.7 -2.0 1.2
H -3.0 -0.7 -1.2
H -1.6 -0.1 -2.0
H -1.6 -1.8 -1.3

Product (Å), at 19.3 kcal/mol:
C 2.0 -1.9 0.1
O 0.6 -1.7 0.1
C 0.2 -0.4 0.1
N 0.9 0.6 0.1
S 0.3 3.7 -0.6
C 1.6 4.7 -0.6
C -1.3 -0.4 0.1
C -1.9 -1.0 1.4
C -1.9 -1.1 -1.1
H 2.5 -1.4 1.0
H 2.5 -1.4 -0.8
H 2.2 -2.9 0.1
H 2.2 4.9 -1.5
H 1.9 5.3 0.3
H 1.9 0.5 0.1
H -1.6 0.6 0.1
H -1.5 -0.5 2.3
H -2.9 -0.9 1.5
H -1.6 -2.0 1.5
H -3.0 -1.0 -1.1
H -1.5 -0.7 -2.0
H -1.7 -2.2 -1.0

Changing bonds at start, saddle and product (Å; atoms numbered as listed): N4–S5 1.70, 1.79, 3.21; C6–H15 1.09, 1.68, 4.32; N4–H15 2.77, 1.17, 1.02